Calculated reaction energies (electronic energies, gas phase; relative to the pair in contact; products in contact; machine-learned potential, ±0.7 kcal/mol)

**C=C=N.CC(=O)OCN=C=[N-]**

| product | reaction energy (kcal/mol) | kind |
|---|---|---|
| CC#N.CC(=O)OCN=C=[N-] | -23.9 | hydrogen shift, carried by another molecule |
| CC(=O)OCN(C#N)C[C-]=N | 38.4 | addition |

**C=[N+]([O-])[O-].CC(=O)S(C)=O**

| product | reaction energy (kcal/mol) | kind |
|---|---|---|
| C=C([O-])S(C)=O.C=[N+]([O-])O | 14.5 | hydrogen transfer between molecules |
| C=C([O-])S(C)=O.C[N+](=O)[O-] | -3.6 | hydrogen transfer between molecules |
| C=[N+]([O-])C(C)([O-])S(C)(=O)=O | -35.8 |  |
| CCN=O.CS(=O)C(=O)[O-] | -44.3 |  |